Calculated reactions, lowest barriers found (electronic energies, gas phase; reactants and products apart; from a machine-learned potential, ±0.6 kcal/mol)

{"reactant": "C=CO.OCCCCBr", "reactions_kcal_mol": [{"product": "CC(O)OCCCCBr", "barrier": 46.9, "reaction_energy": -23.8, "type": "addition"}, {"product": "OCCOCCCCBr", "barrier": 63.5, "reaction_energy": -10.6, "type": "addition"}, {"product": "O.O=CCCCCCBr", "barrier": 69.0, "reaction_energy": -19.6}, {"product": "OCCC(O)CCCBr", "barrier": 101.5, "reaction_energy": -23.5, "type": "addition"}]}